Easiest reactions found, calculated (gas phase, no zero-point energy; products apart; closed-shell steps only; from a machine-learned potential)

C/C=N/C(=C=C=NC)C(O)Cl
→ C/C=N/C(=C=C=NC)C=O.Cl: Ea = 35.1 ± 0.8 kcal/mol; ΔE = 11.7 ± 0.8 kcal/mol  (loss of hydrogen chloride)
→ C[C@@H]1N=C([C@H](O)Cl)C#CN1C: Ea = 35.9 ± 0.8 kcal/mol; ΔE = 23.5 ± 0.8 kcal/mol  (ring closure (ring of 6))
→ C/N=C/C#CC(O)Cl.CC#N: Ea = 43.3 ± 0.8 kcal/mol; ΔE = 3.0 ± 0.8 kcal/mol
→ C/C=N/C#C/C=N\C.O=CCl: Ea = 48.7 ± 0.8 kcal/mol; ΔE = 11.9 ± 0.8 kcal/mol

* * *

CNC[C@@H]1BO[C@H]1O
→ B=O.CNC/C=C/O: Ea = 33.0 ± 0.6 kcal/mol; ΔE = 4.8 ± 0.6 kcal/mol  (retro-[2+2] cycloaddition)
→ BOC(O)/C=C\NC: Ea = 34.2 ± 0.6 kcal/mol; ΔE = 2.7 ± 0.6 kcal/mol
→ BOC(O)/C=C/NC: Ea = 34.3 ± 0.6 kcal/mol; ΔE = 1.6 ± 0.6 kcal/mol
→ CNCC(BO)C=O: Ea = 35.3 ± 0.6 kcal/mol; ΔE = -17.3 ± 0.6 kcal/mol
→ C=NC.OC1CBO1: Ea = 71.7 ± 0.6 kcal/mol; ΔE = 18.2 ± 0.6 kcal/mol
→ CNCCBOC=O: Ea = 76.2 ± 0.6 kcal/mol; ΔE = -14.9 ± 0.6 kcal/mol

* * *

CSC1CC=NC1
→ C1=CCN=C1.CS: Ea = 68.6 ± 0.5 kcal/mol; ΔE = 17.7 ± 0.5 kcal/mol  (loss of methanethiol)
→ CSC1[CH-][NH+]=CC1: Ea = 75.1 ± 0.5 kcal/mol; ΔE = 35.0 ± 0.5 kcal/mol  ([1,2] hydrogen shift)
→ C=C[N-]C/C=[S+]/C: Ea = 77.2 ± 2.1 kcal/mol; ΔE = 72.8 ± 2.1 kcal/mol  (ring opening)
→ C=C/N=C\CSC: Ea = 85.1 ± 0.5 kcal/mol; ΔE = 18.4 ± 0.5 kcal/mol
→ C=NC/C=C/SC: Ea = 85.4 ± 0.5 kcal/mol; ΔE = 22.5 ± 0.5 kcal/mol

* * *

FC1=C(Cl)C(Cl)OCC1
→ Cl.FC1=CCOC=C1Cl: Ea = 41.8 ± 0.7 kcal/mol; ΔE = 22.7 ± 0.6 kcal/mol  (loss of hydrogen chloride)
→ Cl.F[C@@]12C[C@@H]1OC=C2Cl: Ea = 56.4 ± 0.6 kcal/mol; ΔE = 33.9 ± 0.6 kcal/mol  (loss of hydrogen chloride)
→ C=C(F)/C(Cl)=C/Cl.C=O: Ea = 58.2 ± 0.7 kcal/mol; ΔE = 34.0 ± 0.6 kcal/mol  (retro-[4+2] cycloaddition)
→ O=C/C(Cl)=C(/F)CCCl: Ea = 74.8 ± 0.6 kcal/mol; ΔE = 3.5 ± 0.6 kcal/mol
→ C=C/C(F)=C(/Cl)C(O)Cl: Ea = 79.4 ± 0.6 kcal/mol; ΔE = 11.3 ± 0.6 kcal/mol
→ CC(Cl)/C(F)=C(/Cl)C=O: Ea = 90.3 ± 0.7 kcal/mol; ΔE = 4.1 ± 0.6 kcal/mol
→ ClC1=C=CCOC1Cl.F: Ea = 98.3 ± 0.6 kcal/mol; ΔE = 58.0 ± 0.6 kcal/mol  (loss of hydrogen fluoride)
→ Cl.FC1=C=C(Cl)OCC1: Ea = 106.1 ± 0.6 kcal/mol; ΔE = 54.0 ± 0.6 kcal/mol  (loss of hydrogen chloride)
→ FCC1=C(Cl)C(Cl)OC1: Ea = 120.3 ± 0.6 kcal/mol; ΔE = 4.3 ± 0.6 kcal/mol

* * *

CC[C@@H](S)/C=C(\N)N[C@@H](O)F
→ CCC(S)CC(=N)N.O=CF: Ea = 30.9 ± 0.8 kcal/mol; ΔE = 0.2 ± 0.8 kcal/mol
→ CC[C@@H](S)CC(=N)N[C@@H](O)F: Ea = 36.3 ± 0.8 kcal/mol; ΔE = -6.2 ± 0.8 kcal/mol
→ CC[C@@H](S)/C=C(\[NH3+])[N-][C@@H](O)F: Ea = 50.2 ± 0.8 kcal/mol; ΔE = 33.2 ± 0.8 kcal/mol  ([1,3] hydrogen shift)
→ CCC(S)/C=C(N)/N=C/F.O: Ea = 62.3 ± 0.8 kcal/mol; ΔE = 16.9 ± 0.8 kcal/mol  (loss of water)
→ CC.N/C(=C\C=S)NC(O)F: Ea = 80.2 ± 0.8 kcal/mol; ΔE = 9.9 ± 0.8 kcal/mol  (loss of ethane)

* * *

C[C@@H]1C[C@@]2(C)OC[C@@H]1N2C
→ CC1=C[C@@H](C)[C@H](CO)N1C: Ea = 44.6 ± 0.7 kcal/mol; ΔE = 4.8 ± 0.7 kcal/mol
→ C=C1C[C@@H](C)[C@H](CO)N1C: Ea = 50.9 ± 0.7 kcal/mol; ΔE = 6.1 ± 0.7 kcal/mol
→ C=N[C@H]1CO[C@H](C)C[C@H]1C: Ea = 80.0 ± 2.1 kcal/mol; ΔE = 8.8 ± 0.7 kcal/mol
→ C=C1C[C@@H](C)[C@@H](NC)CO1: Ea = 86.6 ± 0.7 kcal/mol; ΔE = 14.6 ± 0.7 kcal/mol
→ COC[C@@H]1N=C(C)C[C@H]1C: Ea = 88.3 ± 0.7 kcal/mol; ΔE = 4.8 ± 0.7 kcal/mol
→ C.CC1=N[C@@H](C=O)[C@H](C)C1: Ea = 100.5 ± 2.1 kcal/mol; ΔE = 4.2 ± 0.7 kcal/mol  (loss of methane)